Computed reactions, easiest found (gas phase, electronic energies; products apart; closed-shell steps only)

{
  "reactant": "O=C(CC(=O)C1CCC1)C1CCC1",
  "reactions_ev": [
    {
      "product": "C=CC/C=C(\\O)CC(=O)C1CCC1",
      "barrier": 2.64,
      "reaction_energy": 0.19,
      "error": 0.09
    },
    {
      "product": "C1=CCC1.O=CCC(=O)C1CCC1",
      "barrier": 3.59,
      "reaction_energy": 1.55,
      "error": 0.02
    }
  ]
}

{
  "reactant": "O=CC(=O)CC(=O)C(F)(F)F",
  "reactions_ev": [
    {
      "product": "O=C(/C=C1\\OC1O)C(F)(F)F",
      "barrier": 2.18,
      "reaction_energy": 1.22,
      "error": 0.03
    },
    {
      "product": "O=C/C(O)=C/C(=O)C(F)(F)F",
      "barrier": 2.76,
      "reaction_energy": -0.22,
      "error": 0.03,
      "type": "[1,3] hydrogen shift"
    },
    {
      "product": "O=CC(=O)/C=C(\\O)C(F)(F)F",
      "barrier": 2.78,
      "reaction_energy": -0.21,
      "error": 0.03,
      "type": "[1,3] hydrogen shift"
    },
    {
      "product": "O=C(C[C]O)C(F)(F)F.[C-]#[O+]",
      "barrier": 2.79,
      "reaction_energy": 2.43,
      "error": 0.03,
      "type": "loss of carbon monoxide"
    }
  ]
}

{
  "reactant": "CC(=O)CC(=O)S(C)(=O)=O",
  "reactions_ev": [
    {
      "product": "CC(=O)C=C=O.CS(=O)O",
      "barrier": 1.7,
      "reaction_energy": 0.86,
      "error": 0.03
    },
    {
      "product": "C=S1(=O)OC(C)(O)CC1=O",
      "barrier": 2.22,
      "reaction_energy": 1.9,
      "error": 0.03
    },
    {
      "product": "C=C(O)CC(=O)S(C)(=O)=O",
      "barrier": 2.53,
      "reaction_energy": 0.43,
      "error": 0.03
    },
    {
      "product": "C=S(=O)(O)C(=O)CC(C)=O",
      "barrier": 2.8,
      "reaction_energy": 1.87,
      "error": 0.03,
      "type": "[1,3] hydrogen shift"
    },
    {
      "product": "C=C1CC(O)(S(C)(=O)=O)O1",
      "barrier": 2.93,
      "reaction_energy": 0.91,
      "error": 0.03
    },
    {
      "product": "CC(=O)/C=C(/O)S(C)(=O)=O",
      "barrier": 3.03,
      "reaction_energy": 0.28,
      "error": 0.03,
      "type": "[1,3] hydrogen shift"
    },
    {
      "product": "CS(=O)(=O)C1(O)CC(=O)C1",
      "barrier": 3.38,
      "reaction_energy": 0.39,
      "error": 0.09
    }
  ]
}